Calculated reactions, lowest barriers found (gas phase, no zero-point energy; reactants and products apart; closed-shell steps only; machine-learned potential)

Reactions of C=CCCP1NN1C.CNSS
  CN(CCCCP1NN1C)SS   energy change -0.85 ± 0.04 eV, barrier 2.53 ± 0.04 eV  (addition)
Reactions of CCC(C)(CC)C(C)C=S
  C=CC(C)(CC)CC.C=S   energy change +1.21 ± 0.03 eV, barrier 2.85 ± 0.09 eV
  CC.CC/C(C)=C(\C)C=S   energy change +0.55 ± 0.03 eV, barrier 3.90 ± 0.03 eV  (loss of ethane)
  C=C.CC[C@@H](C)[C@H](C)C=S   energy change +1.05 ± 0.03 eV, barrier 4.85 ± 0.03 eV  (loss of ethylene)
Reactions of CC#CC#CO.FC(=S)C1=CN1
  CC#CC(=C=O)[C@@H]1N[C@H]1C(F)=S   energy change -3.95 ± 0.04 eV, barrier 0.14 ± 0.04 eV  (addition)
  CC(=C=C=C=O)C1N/C1=C(\F)S   energy change -2.84 ± 0.04 eV, barrier 0.23 ± 0.04 eV  (addition)
  CC(=C=C=C=[OH+])C1N/C1=C(\F)[S-]   energy change -0.66 ± 0.09 eV, barrier 0.34 ± 0.04 eV  (addition)
  CC#C/C(=C\O)C1N=C1C(F)=S   energy change -3.46 ± 0.04 eV, barrier 0.50 ± 0.04 eV  (addition)